Easiest reactions found, calculated (gas phase, electronic energies; reactants and products apart; closed-shell steps only; machine-learned potential)

{
  "reactant": "C/C=C(/F)CCCC",
  "reactions_kj_mol": [
    {
      "product": "C=C(F)CC.C=CC",
      "barrier": 254,
      "reaction_energy": 98,
      "error": 2,
      "type": "loss of propene"
    },
    {
      "product": "CC=C=CCCC.F",
      "barrier": 305,
      "reaction_energy": 108,
      "error": 2,
      "type": "loss of hydrogen fluoride"
    },
    {
      "product": "C=CC(=C)F.CCC",
      "barrier": 335,
      "reaction_energy": 92,
      "error": 9
    }
  ]
}
{
  "reactant": "O=C(O)C1(Br)CN=CN1",
  "reactions_kj_mol": [
    {
      "product": "Br.O=C(O)c1cnc[nH]1",
      "barrier": 89,
      "reaction_energy": -28,
      "error": 3,
      "type": "loss of hydrogen bromide"
    },
    {
      "product": "Br.O=C(O)C1=NC=NC1",
      "barrier": 115,
      "reaction_energy": 68,
      "error": 3,
      "type": "loss of hydrogen bromide"
    },
    {
      "product": "O=C([O-])C1(Br)CNC=[NH+]1",
      "barrier": 164,
      "reaction_energy": 84,
      "error": 3,
      "type": "[1,5] hydrogen shift"
    },
    {
      "product": "OC1(O)N2C=NC1(Br)C2",
      "barrier": 269,
      "reaction_energy": 239,
      "error": 3
    },
    {
      "product": "C=N/C=[NH+]\\C(Br)=C(/[O-])O",
      "barrier": 270,
      "reaction_energy": 180,
      "error": 3,
      "type": "ring opening"
    }
  ]
}
{
  "reactant": "C=C([SiH3])/N=C(\\NO)OC",
  "reactions_kj_mol": [
    {
      "product": "COC(/N=C(\\C)[SiH3])=[NH+]/[O-]",
      "barrier": 83,
      "reaction_energy": 45,
      "error": 3,
      "type": "[1,6] hydrogen shift"
    },
    {
      "product": "COC(=N\\O)/N=C(\\C)[SiH3]",
      "barrier": 121,
      "reaction_energy": 1,
      "error": 3,
      "type": "[1,5] hydrogen shift"
    },
    {
      "product": "COC1(NO)CC([SiH3])=N1",
      "barrier": 197,
      "reaction_energy": 62,
      "error": 3,
      "type": "ring closure (ring of 4)"
    },
    {
      "product": "COC(/N=C(/C)[SiH3])=N\\O",
      "barrier": 199,
      "reaction_energy": -16,
      "error": 3,
      "type": "[1,5] hydrogen shift"
    },
    {
      "product": "COC(=N)/N=C(/[SiH3])CO",
      "barrier": 225,
      "reaction_energy": -136,
      "error": 9,
      "type": "[1,5] shift of a group"
    }
  ]
}
{
  "reactant": "C=C(CO)OC#CCC",
  "reactions_kj_mol": [
    {
      "product": "C#CCO.CCC=C=O",
      "barrier": 185,
      "reaction_energy": 16,
      "error": 2
    },
    {
      "product": "C=C=CO.CCC=C=O",
      "barrier": 215,
      "reaction_energy": 3,
      "error": 2
    },
    {
      "product": "C=C1O/C(=C/CC)C1O",
      "barrier": 227,
      "reaction_energy": -98,
      "error": 8
    },
    {
      "product": "C=C1CO/C(=C/CC)O1",
      "barrier": 234,
      "reaction_energy": -162,
      "error": 2
    },
    {
      "product": "C=C1COC(CC)[C]O1",
      "barrier": 267,
      "reaction_energy": 59,
      "error": 2
    },
    {
      "product": "C#CCO.CCC#CO",
      "barrier": 324,
      "reaction_energy": 139,
      "error": 2
    }
  ]
}
{
  "reactant": "C/C(=C\\O)NC=N",
  "reactions_kj_mol": [
    {
      "product": "CC(=C\\O)/N=C/N",
      "barrier": 190,
      "reaction_energy": -5,
      "error": 2,
      "type": "[1,3] hydrogen shift"
    },
    {
      "product": "C/C(CO)=N\\C=N",
      "barrier": 281,
      "reaction_energy": 5,
      "error": 2,
      "type": "[1,3] hydrogen shift"
    },
    {
      "product": "C#N.C/C(N)=C\\O",
      "barrier": 285,
      "reaction_energy": 67,
      "error": 2,
      "type": "loss of hydrogen cyanide"
    },
    {
      "product": "C/C(N)=C\\O.[C-]#[NH+]",
      "barrier": 367,
      "reaction_energy": 131,
      "error": 2
    }
  ]
}
{
  "reactant": "CC1(Br)C=C1.FC1=C[C]OC1",
  "reactions_kj_mol": [
    {
      "product": "C[C@@]1(Br)C=C1[C@H]1C=C(F)CO1",
      "barrier": 63,
      "reaction_energy": -257,
      "error": 3,
      "type": "addition"
    },
    {
      "product": "C[C@@]1(Br)C[C@H]1[C@@H]1O[C]C=C1F",
      "barrier": 286,
      "reaction_energy": -199,
      "error": 4,
      "type": "addition"
    }
  ]
}